Calculated reactions (gas phase, no zero-point energy; products apart; closed-shell steps only; ±0.02 eV)

reactant: O[BH2-]/[NH+]=[CH:1]/[CH2:2][CH2:3]C=[CH2:4]
product: C(=[CH2:3])[CH3:4].O[BH2-][NH+]=[C:1]=[CH2:2]
bonds: broken C1-H5, C2-C3; formed C4-H5
barrier: 3.31 eV
reaction energy: 1.74 eV

reactant: C=CC[CH2:1]/C=[NH+:2]/[BH2-]O
product: C=CC/[CH:1]=C\[NH2+:2][BH2-]O
bonds: broken C1-H3; formed N2-H3
barrier: 4.07 eV
reaction energy: 0.25 eV